Computed reactions, easiest found (electronic energies, gas phase; relative to separate molecules; products apart, ions in contact; from a machine-learned potential)

# C#CN(CCl)OCCS
- C=C=NCCl.O=CCS: activation energy 24.4 ± 0.6 kcal/mol, reaction energy -43.2 ± 0.6 kcal/mol
- ClCN1[C]CSCCO1: activation energy 35.7 ± 0.7 kcal/mol, reaction energy -10.8 ± 0.6 kcal/mol
# CCC(C)SC(Br)=C=C[SiH3]
- C/C=C\C.[SiH3]/C=C/C(=S)Br: activation energy 42.9 ± 0.7 kcal/mol, reaction energy +8.2 ± 0.7 kcal/mol
- C=CCC.[SiH3]/C=C\C(=S)Br: activation energy 42.9 ± 0.7 kcal/mol, reaction energy +11.0 ± 0.7 kcal/mol
- C/C=C/C.[SiH3]/C=C/C(=S)Br: activation energy 44.5 ± 0.7 kcal/mol, reaction energy +7.1 ± 0.7 kcal/mol
- Br.CCC(C)SC#CC=[SiH2]: activation energy 46.8 ± 2.1 kcal/mol, reaction energy +34.6 ± 0.7 kcal/mol  (loss of hydrogen bromide)
- CCC(C)=S.[SiH3]CC#CBr: activation energy 49.7 ± 0.7 kcal/mol, reaction energy +26.9 ± 0.7 kcal/mol
- CCC(C)/C(=C\[SiH3])C(=S)Br: activation energy 73.4 ± 2.1 kcal/mol, reaction energy -13.1 ± 0.7 kcal/mol  ([1,3] shift of a group)
- CCCC.[SiH3]C#CC(=S)Br: activation energy 75.3 ± 2.1 kcal/mol, reaction energy +17.0 ± 0.7 kcal/mol
# C#CC12CN1C2.C#COPCF
- C#COP(/C=C/C12CN1C2)CF: activation energy 27.3 ± 0.8 kcal/mol, reaction energy -45.7 ± 0.8 kcal/mol  (addition)
# O=c1so/c(=N/O)s1.SC1=NCCC1
- O=C1SOC(NO)(N2CCC=C2S)S1: activation energy 43.6 ± 1.0 kcal/mol, reaction energy -1.7 ± 1.0 kcal/mol  (addition)
- O=C(SC1=NCCC1)S/C(=N\O)OS: activation energy 48.3 ± 1.0 kcal/mol, reaction energy +3.3 ± 1.0 kcal/mol
- O/N=C1/OS[C@](O)([C@]2(S)CCC=N2)S1: activation energy 51.7 ± 1.0 kcal/mol, reaction energy -0.9 ± 1.0 kcal/mol  (addition)
# C/N=C(\CCl)CC(=O)O
- C=C(CCl)NC.O=C=O: activation energy 18.2 ± 0.6 kcal/mol, reaction energy -5.4 ± 0.6 kcal/mol  (loss of carbon dioxide)
- CN/C(=C/C(=O)O)CCl: activation energy 53.6 ± 0.6 kcal/mol, reaction energy -6.3 ± 0.6 kcal/mol  ([1,3] hydrogen shift)
- C=NC(=C)CC(=O)O.Cl: activation energy 56.0 ± 0.6 kcal/mol, reaction energy +17.0 ± 0.6 kcal/mol  (loss of hydrogen chloride)
- CN1/C(=C/Cl)CC1(O)O: activation energy 64.3 ± 0.6 kcal/mol, reaction energy +26.5 ± 0.6 kcal/mol
- C/N=C(/C)CCl.O=C=O: activation energy 75.3 ± 0.6 kcal/mol, reaction energy -5.1 ± 0.6 kcal/mol  (loss of carbon dioxide)
# C=CSCCC.CC(C)(O)CF
- CCCSC(C)OC(C)(C)CF: activation energy 49.7 ± 0.8 kcal/mol, reaction energy -13.4 ± 0.8 kcal/mol  (addition)
- CCCSCCC(F)C(C)(C)O: activation energy 90.0 ± 0.8 kcal/mol, reaction energy -24.8 ± 0.8 kcal/mol  (addition)
- CCCSCCCC(C)(O)CF: activation energy 93.5 ± 0.9 kcal/mol, reaction energy -19.9 ± 0.8 kcal/mol  (addition)
# C=C1C(=O)C1O.S/C=C/OCCl
- C[C@]1([C@@H](C=S)OCCl)C(=O)[C@@H]1O: activation energy 14.7 ± 0.8 kcal/mol, reaction energy -37.9 ± 0.8 kcal/mol  (addition)
- O=C1[C@H](C[C@H](C=S)OCCl)[C@@H]1O: activation energy 16.4 ± 0.8 kcal/mol, reaction energy -36.7 ± 0.8 kcal/mol  (addition)
- C=C1C([O-])=C1O.[SH+]=CCOCCl: activation energy 40.3 ± 2.2 kcal/mol, reaction energy +21.9 ± 2.2 kcal/mol  (hydrogen transfer between molecules)
- OC1=C(C[C@H](Cl)O/C=C/S)[C@@H]1O: activation energy 59.6 ± 0.8 kcal/mol, reaction energy -26.1 ± 0.8 kcal/mol  (addition)
# OO[SiH2-](O)Cl
- OO[SiH2]O.[Cl-]: activation energy 6.0 ± 0.3 kcal/mol, reaction energy -13.5 ± 0.3 kcal/mol  (dissociation)
- O.[O-][SiH](O)Cl: activation energy 15.6 ± 0.5 kcal/mol, reaction energy -95.5 ± 0.3 kcal/mol  (loss of water)
- OO.[O-][SiH2]Cl: activation energy 25.3 ± 0.4 kcal/mol, reaction energy +7.2 ± 0.4 kcal/mol
- O[SiH-]1(Cl)OO1.[H][H]: activation energy 28.8 ± 0.3 kcal/mol, reaction energy -13.0 ± 0.3 kcal/mol  (loss of hydrogen)